Loss of hydrogen fluoride: 15 computed examples (gas phase, no zero-point energy; closed-shell steps only; ±0.7 kcal/mol)

barrier in kcal/mol
CN[C@@](C)(F)O[C@]1(C)S[C@H]1F → C/N=C(/C)O[C@]1(C)S[C@H]1F.F: 32.7
CCC(F)(NC)C(=N)CCl → CC/C(=N/C)C(=N)CCl.F: 36.2
CN(F)CS[C@@]1(C)N[C@H](F)S1 → CN(F)CSC1(C)N=CS1.F: 44.0
CC(F)N/N=C\O → C/C=N\N=C/O.F: 44.6
C/C=C(/C)CC(F)S → C/C=C(/C)CC=S.F: 46.8
CCC#C[C@@H](O)[C@@](C)(O)F → C=C(O)C(O)C#CCC.F: 47.8
CC/C(C)=C(\F)C(C)F → C=C/C(F)=C(\C)CC.F: 57.1
C=C(C)/C(=C/Cl)C(C)F → C=C/C(=C\Cl)C(=C)C.F: 57.1
C[C@@]1(NC#N)N=CC[C@@H]1F → CC1(NC#N)C=CC=N1.F: 59.9
C/N=C(\C=O)CC(C)(F)Br → C=C(Br)C/C(C=O)=N/C.F: 62.0
C[C@@H]1OCC(=S)O[C@H]1F → CC1=COC(=S)CO1.F: 63.6
CCC=C=COCC(C)F → C/C=C/OC=C=CCC.F: 64.3
CC[C@@H](S)[C@H](F)CO → CCC(S)/C=C\O.F: 67.8
C=C(F)SC(Br)C(C)=N → C#CSC(Br)C(C)=N.F: 72.5
C/C(=N\C(C)C)C(C)(F)Cl → C=C(Cl)/C(C)=N/C(C)C.F: 73.8